Loss of acetaldehyde, calculated (gas phase, no zero-point energy; closed-shell steps only; from a machine-learned potential, ±0.6 kcal/mol)

(barrier; kcal/mol)
CC(O)N(C)CN(C)O | CC=O.CNCN(C)O | 42
CCOC(C)(F)C(C)=O | C/C(O)=C(/C)F.CC=O | 64
CCOC(C)(F)C(C)=O | C/C(O)=C(\C)F.CC=O | 65
C=COC(=C)COC | C#CCOC.CC=O | 63
C[C@@H](O)O[C@@H]1C[C@@H](O)C1=O | CC=O.O=C1[C@H](O)C[C@H]1O | 50
CC(O)N1CCCN1C | CC=O.CN1CCCN1 | 44
CC(O)C(=N)C(O)O | CC=O.N=CC(O)O | 98
C=COC(=C)COC | C=C=COC.CC=O | 65
CCO/C(F)=N/C(C)O | CC=O.CCOC(=N)F | 50
CCCN(CN)C(C)=O | CC/C=N\CN.CC=O | 90